Calculated reactions (electronic energies, gas phase; reactants and products apart; closed-shell steps only; ±4 kJ/mol)

reactant: C#CC[PH:1]OC.CP(C)/N=[CH:2]/[SH:3]
product: C#CC[P:1](OC)/[CH:2]=N\P(C)C.[SH2:3]
bonds: broken P1-H4, C2-S3; formed P1-C2, H4-S3
barrier: 294 kJ/mol
reaction energy: -14 kJ/mol